Computed reactions, easiest found (gas phase, electronic energies; reactants and products apart; closed-shell steps only; machine-learned potential)

product, reaction energy, barrier (kcal/mol)

**NC1OCC(=O)C1=S**
[NH2+]=C1OCC(=O)C1[S-]	5.3 ± 0.6	29.5 ± 0.6
O=C1CO[C@@H]2N[C@]12S	11.5 ± 0.6	49.7 ± 0.6
N=COCC(O)=C=S	16.9 ± 0.6	53.2 ± 0.6
N=CC(=S)C(=O)CO	5.4 ± 0.6	57.8 ± 0.6


**ONC/C=C/Br**
ON1CC1CBr	5.9 ± 0.4	64.4 ± 0.4
N=C/C=C/Br.O	-27.7 ± 0.4	67.4 ± 0.4
Br.C#CCNO	32.2 ± 0.5	71.5 ± 0.4
BrCC1CNO1	7.2 ± 0.4	72.4 ± 0.4


**N/C=C(/Cl)C#CC=O**
N=CC(Cl)=C=CC=O	-0.5 ± 0.6	43.2 ± 0.6
NC1OC=C=C=C1Cl	50.4 ± 0.6	55.6 ± 0.6
Cl.NC=C=C=C=C=O	24.2 ± 0.6	66.1 ± 0.6
C#C/C(Cl)=C\N.[C-]#[O+]	1.7 ± 0.6	81.0 ± 0.6


**C=C(O)C(C=S)(NS)ON[SiH3]**
C=C(O)/C(=C\S[SH]=N)ON[SiH3]	21.8 ± 0.8	30.6 ± 0.8
C=C(O)C(C=S)(NS)O[SiH2]N	-80.9 ± 0.8	50.1 ± 0.8
CC(=O)C1(ON[SiH3])CSSN1	-36.7 ± 0.8	50.3 ± 0.9
C[C@@]1(O)N([SiH3])O[C@]1(C=S)NS	-0.6 ± 0.8	51.7 ± 0.8


**CN(P)/N=C(/F)C=O**
CN1N=C(F)COP1	-31.5 ± 0.6	39.9 ± 0.6


**C=C(F)C(C)(C)C(N)O**
CC(C)=C(C)F.NC=O	-1.6 ± 0.6	41.7 ± 0.6
C=C(F)C(C)(C)C=O.N	11.6 ± 0.6	42.8 ± 0.6
C=C(F)C(C)(C)C=N.O	14.1 ± 0.6	58.6 ± 0.6
C=C(F)C(C)C.NC=O	0.8 ± 0.6	73.4 ± 0.6
CC1(C)[C@@H](O)N[C@]1(C)F	-1.6 ± 0.7	74.9 ± 0.7
C#CC(C)(C)C(N)O.F	28.0 ± 0.6	76.5 ± 0.7


**C=CC(=N)[C@@H]1CO[C@@H]1O**
C=C/C(N)=C/COC=O	-23.1 ± 0.6	20.4 ± 0.6
C=CC(=N)C(C=O)CO	-11.0 ± 0.6	43.5 ± 0.6
C=CC(=N)/C=C\O.C=O	6.3 ± 0.6	66.6 ± 0.6


**NC1=CN(C=O)CB1**
C=[BH-]C(=[NH2+])/C=N\C=O	40.4 ± 0.6	59.1 ± 0.6
N=C1BCN(C=O)C1	16.6 ± 0.6	83.1 ± 0.6
O=CN1CB[C@@H]2N[C@@H]21	25.8 ± 0.6	83.6 ± 2.1
CB1C(N)=CN1C=O	5.0 ± 0.6	84.4 ± 0.6
C=O.NC1=CN=CB1	62.5 ± 2.1	90.7 ± 2.1
NC1=[C-][NH+](C=O)CB1	70.7 ± 0.6	93.6 ± 0.6


**C[C@]1(C=O)C[C@@](C)(S)O1**
CC(=S)CC(C)(O)C=O	-10.7 ± 0.6	36.0 ± 0.6
C[C@]12C[C@](C)(O1)S[C@H]2O	-3.5 ± 0.6	45.1 ± 0.6
C=C(C)S.CC(=O)C=O	10.1 ± 0.7	47.4 ± 0.7
C=C1CC(C)(C=O)O1.S	22.1 ± 0.6	55.9 ± 0.6
C=C(C)C=O.CC(=O)S	-3.0 ± 0.6	58.7 ± 0.6
CC(=S)OC(C)(C)C=O	-12.8 ± 0.6	71.4 ± 0.6
C.CC1(C=O)CC(=S)O1	8.8 ± 0.6	89.0 ± 2.1


**F[C@@H]1C(=S)[C@@H]1F.O=C1CSC1Cl**
O[C@@]1([C@H](F)C(F)=C=S)CS[C@H]1Cl	-34.8 ± 0.9	40.2 ± 2.2
FC1=C(SO[C@@H]2CS[C@@H]2Cl)[C@@H]1F	4.7 ± 0.8	50.1 ± 0.8


**CC(=S)[C@@]1(Cl)O[C@]1(N)Br**
CC(=S)C(=O)C(N)(Cl)Br	-17.1 ± 0.6	8.5 ± 0.7
CC(=S)C(Cl)(Br)C(N)=O	-30.9 ± 0.6	31.6 ± 0.6
Br.CC(=S)C1(Cl)OC1=N	20.2 ± 0.7	36.7 ± 0.7
CC1=C(Cl)C(N)(Br)OS1	-16.2 ± 0.7	48.8 ± 2.1


**C/C([O-])=C/C(=O)COC(F)(F)F**
CC(=O)C/C([O-])=C/OC(F)(F)F	14.8 ± 0.8	64.2 ± 0.8
CC([O-])=C=C(O)COC(F)(F)F	42.0 ± 0.9	68.1 ± 0.8